Calculated reaction energies (electronic energies, gas phase; products apart; closed-shell steps only)

reaction, reaction energy (eV)
CC(C)/C=C/C=N\S(C)(=O)=O -> CC(C)C=C=CN=S(C)(=O)O | 1.90 ± 0.03
CC(C)/C=C/C=N\S(C)(=O)=O -> C=S(=O)(O)/N=C\C=C\C(C)C | 2.14 ± 0.03
C#C/N=C\C=C\Br -> BrC1C=C=NC=C1 | 0.07 ± 0.02
C#C/N=C\C=C\Br -> C=C1N=CC=C1Br | -1.81 ± 0.02
C#C/N=C\C=C\Br -> C#CN[C]/C=C/Br | 1.72 ± 0.02
FC(F)/C=C\C=N\Cl -> FC(F)=C/C=C\NCl | 0.43 ± 0.02
CS(=O)(=O)/C=C/C=N\CF -> CS(=O)(=O)C/C=C\N=C\F | -0.43 ± 0.03
CS(=O)(=O)/C=C/C=N\CF -> CS(=O)(=O)[C@@H]1C[C@H]1/N=C/F | -0.10 ± 0.03
O/N=C/C=C/CCl -> ON1C=CC1CCl | 1.13 ± 0.02
O/N=C/C=C/CCl -> C=C/C=C\N(O)Cl | 1.62 ± 0.02
O/N=C/C=C/CCl -> N#C/C=C/CCl.O | -1.21 ± 0.02
O/N=C/C=C/CCl -> C=C=C/C=N/O.Cl | 1.28 ± 0.02
O/N=C/C=C/CCl -> ON/C=C\C=C\Cl | 0.60 ± 0.02
O/N=C/C=C/CCl -> ONC=C=CCCl | 1.32 ± 0.02
OB(O)/C=C/C=N/c1ccncc1 -> OB(O)/C=C/[C@@H]1N=C2C=CN=C[C@H]21 | 2.00 ± 0.04
CC(C)/N=C\C=C/Cl -> CC(C)=N/C=C\CCl | -0.26 ± 0.02
CC(C)/N=C\C=C/Cl -> C/C=N\C=C/C(C)Cl | -0.12 ± 0.02
CC(=O)O/N=C\C=C\c1ccc(N)cc1 -> CC(=O)C(/C=C\N=O)c1ccc(N)cc1 | 1.10 ± 0.10
CC(=O)O/N=C\C=C\c1ccc(N)cc1 -> CC(=O)O/N=C\C=C\C1=CCC(=N)C=C1 | 1.30 ± 0.05
CC(=O)O/N=C\C=C\c1ccc(N)cc1 -> CC=O.Nc1ccc(C=C=CN=O)cc1 | 2.79 ± 0.05